Calculated reactions (electronic energies, gas phase; reactants and products apart; closed-shell steps only)

CC(/C=[CH:1]/C(F)(F)F)=[O:2].CC[OH:3] → CC[O:3][CH:1](/C=C(/C)[OH:2])C(F)(F)F (addition): broken O3–H4; formed C1–O3, O2–H4; barrier 22.6 ± 0.8 kcal/mol, reaction energy -10.7 ± 0.8 kcal/mol

CC(/C=[CH:1]/C(F)(F)F)=[O:2].C[CH2:3]O → C/C(=C/[C@H:1](C(F)(F)F)[C@@H:3](C)O)[OH:2] (addition): broken C3–H4; formed C1–C3, O2–H4; barrier 47.6 ± 0.9 kcal/mol, reaction energy -20.4 ± 0.8 kcal/mol

CC(=O)/[CH:2]=[CH:1]/C(F)(F)F.C[CH2:3]O → CC(=O)[CH2:2][C@H:1](C(F)(F)F)[C@H:3](C)O (addition): broken C3–H4; formed C1–C3, C2–H4; barrier 74.9 ± 0.8 kcal/mol, reaction energy -30.1 ± 0.8 kcal/mol

* * *

FC(F)(F)/C=C/C(=[O:1])[CH3:2] → FC(F)(F)/C=C/C([OH:1])=[CH2:2] ([1,3] hydrogen shift): broken C2–H3; formed O1–H3; barrier 68.6 ± 0.6 kcal/mol, reaction energy 7.6 ± 0.6 kcal/mol

CC(/[CH:1]=C/C(F)(F)F)=[O:2] → CC(=[C:1]=CC(F)(F)F)[OH:2] ([1,3] hydrogen shift): broken C1–H3; formed O2–H3; barrier 69.7 ± 0.6 kcal/mol, reaction energy 24.3 ± 0.6 kcal/mol

O=C(/[CH:2]=[CH:1]/C(F)(F)F)[CH3:3] → O=C1[CH:2]([CH2:1]C(F)(F)F)[CH2:3]1 (rearrangement): broken C3–H4; formed C1–H4, C2–C3; barrier 77.1 ± 2.1 kcal/mol, reaction energy 22.6 ± 0.6 kcal/mol

C[C:3](/[CH:2]=[CH:1]/C(F)(F)F)=[O:4] → C[C@@:3]12[C@H:1](C(F)(F)F)[C@@H:2]1[O:4]2 (rearrangement): formed C1–C3, C2–O4; barrier 77.8 ± 0.6 kcal/mol, reaction energy 58.7 ± 0.6 kcal/mol

O=C(/[CH:2]=[CH:1]/C(F)(F)F)[CH3:3] → O=C1[CH2:2][CH:1](C(F)(F)F)[CH2:3]1 (rearrangement): broken C3–H4; formed C1–C3, C2–H4; barrier 83.3 ± 0.7 kcal/mol, reaction energy 0.8 ± 0.6 kcal/mol

CC(=O)/C=[CH:1]/[C:2](F)(F)[F:3] → CC(=O)C=[C:1]=[C:2](F)F.[FH:3] (loss of hydrogen fluoride): broken C1–H4, C2–F3; formed F3–H4; barrier 85.2 ± 0.7 kcal/mol, reaction energy 46.6 ± 0.6 kcal/mol